Easiest reactions found, calculated (electronic energies, gas phase; reactants and products apart; from a machine-learned potential)

product, barrier, reaction energy (kcal/mol)

From C#CC1=CCC1.O=CO
O=CO/C=C/C1=CCC1	34.7 ± 0.4	-28.7 ± 0.4  (addition)
C#CC1(OC=O)CCC1	36.4 ± 0.4	-14.9 ± 0.4  (addition)
O[C@@H]1C=C=C2CC[C@H]2O1	41.4 ± 0.4	17.0 ± 0.4  ([4+2] cycloaddition)
C#CC1=CCC1C(O)O	42.6 ± 0.4	-3.1 ± 0.4  (addition)
O[C@@H]1C=C=C2CC[C@@H]2O1	43.9 ± 0.4	11.8 ± 0.4  ([4+2] cycloaddition)
O[C@@H]1OC=C=C2CC[C@@H]21	44.6 ± 0.4	15.8 ± 0.4  ([4+2] cycloaddition)
C=C=C1CCC1C(=O)O	52.9 ± 0.5	-29.8 ± 0.4  (addition)
O=C(O)C=C=C1CCC1	53.8 ± 0.4	-30.8 ± 0.4  (addition)
C#CC1=CCC1OCO	55.0 ± 0.4	9.4 ± 0.4  (addition)
From COCC1=CCC1.O=CO
COCC1(OC=O)CCC1	32.1 ± 0.4	-20.0 ± 0.4  (addition)
COC=C1CCC1.O=CO	34.7 ± 0.4	-2.9 ± 0.4
COCC1=CCC1C(O)O	41.4 ± 0.4	-4.1 ± 0.4  (addition)
COC[C@@H]1CC[C@H]1OC=O	48.8 ± 0.5	-21.7 ± 0.4  (addition)
COCC1(C(O)O)C=CC1	49.0 ± 0.4	-2.4 ± 0.4  (addition)
COCC1(OCO)C=CC1	55.8 ± 0.4	10.2 ± 0.4  (addition)
COCC1(C(=O)O)CCC1	71.7 ± 0.5	-33.6 ± 0.4  (addition)
From ClC1=CCC1.O=CO
O=COC1(Cl)CCC1	35.2 ± 0.6	-19.1 ± 0.6  (addition)
O=CO[C@@H]1CC[C@H]1Cl	36.9 ± 0.6	-20.5 ± 0.6  (addition)
OC(O)C1CC=C1Cl	40.9 ± 0.6	-2.6 ± 0.6  (addition)
OC(O)C1(Cl)C=CC1	46.6 ± 0.6	-2.5 ± 0.6  (addition)
OCOC1(Cl)C=CC1	57.4 ± 0.6	9.2 ± 0.6  (addition)
From FC(F)(F)C1=CCC1.O=CO
O=CO[C@@H]1CC[C@H]1C(F)(F)F	32.3 ± 0.8	-23.2 ± 0.8  (addition)
O=COC1(C(F)(F)F)CCC1	36.6 ± 0.8	-18.7 ± 0.8  (addition)
OC(O)C1(C(F)(F)F)C=CC1	44.4 ± 0.8	-2.1 ± 0.8  (addition)
OC(O)C1CC=C1C(F)(F)F	45.1 ± 0.8	-2.8 ± 0.8  (addition)
From FC(F)C1=CCC1.O=CO
O=CO[C@@H]1CC[C@H]1C(F)F	33.3 ± 0.7	-23.8 ± 0.7  (addition)
O=COC1(C(F)F)CCC1	34.8 ± 0.7	-21.0 ± 0.7  (addition)
OC(O)C1CC=C1C(F)F	46.4 ± 0.7	-3.5 ± 0.7  (addition)
OC(O)C1CCC1=C(F)F	48.4 ± 0.7	-0.3 ± 0.7  (addition)
O=C[C@@]1(C(F)F)CC[C@H]1O	54.3 ± 0.7	-10.4 ± 0.7
OCOC1(C(F)F)C=CC1	57.0 ± 0.7	9.8 ± 0.7  (addition)
From CC(=O)CC1=CCC1.O=CO
CC(=O)CC1(OC=O)CCC1	31.5 ± 0.4	-20.2 ± 0.5  (addition)
CC(=O)/C=C1\CCC1C(O)O	33.7 ± 0.4	-7.7 ± 0.4  (addition)
CC(=O)/C=C1/CCC1C(O)O	37.0 ± 0.4	-10.2 ± 0.5  (addition)
CC(=O)CC1=CCC1C(O)O	39.3 ± 0.4	-8.3 ± 0.4  (addition)
CC(=O)C[C@@H]1CC[C@H]1OC=O	45.8 ± 0.6	-21.9 ± 0.4  (addition)
CC(=O)CC1(OCO)C=CC1	54.5 ± 0.4	9.0 ± 0.5  (addition)